Computed barriers and reaction energies (electronic energies, gas phase; reactants and products apart)

CN[C:2]1([CH2:1]C)N=C(C)C[S:3]1 → CN[C:2](/N=C(/C)C[SH:3])=[CH:1]\C (rearrangement): broken C1–H4, C2–S3; formed S3–H4; activation energy 39.0 ± 0.7 kcal/mol; ΔE = +22.0 ± 0.7 kcal/mol

CC[C:1]1([NH:2]C)N=C(C)C[S:3]1 → CC[C:1](/N=C(/C)C[SH:3])=[N:2]/C (rearrangement): broken C1–S3, N2–H4; formed S3–H4; activation energy 44.3 ± 0.7 kcal/mol; ΔE = +14.2 ± 0.7 kcal/mol

CC[C:1]1([NH:2][CH3:3])N=[C:4](C)CS1 → CC[C:1]1=N[CH:4](C)CS1.[NH:2]=[CH2:3] (fragmentation): broken C1–N2, C3–H5; formed C4–H5; activation energy 44.5 ± 0.7 kcal/mol; ΔE = +18.1 ± 0.7 kcal/mol

CC[C:1]1(NC)N=C(C)[CH2:2][S:3]1 → CC/[C:1](=N\C(C)=[CH:2]/[SH:3])NC (rearrangement): broken C1–S3, C2–H4; formed S3–H4; activation energy 50.4 ± 0.8 kcal/mol; ΔE = +10.3 ± 0.7 kcal/mol

CCC1(NC)SCC([CH3:2])=[N:1]1 → CCC1(NC)SCC(=[CH2:2])[NH:1]1 ([1,3] hydrogen shift): broken C2–H3; formed N1–H3; activation energy 71.9 ± 0.7 kcal/mol; ΔE = +10.7 ± 0.7 kcal/mol

O=[C:1]([OH:2])[N:3]1OCC1Cl → ClC1CO[NH:3]1.O=[C:1]=[O:2] (loss of carbon dioxide): broken C1–N3, O2–H4; formed N3–H4; activation energy 38.4 ± 0.6 kcal/mol; ΔE = -4.1 ± 0.6 kcal/mol

O=C(O)N1O[CH2:1][CH:2]1[Cl:3] → O=C(O)N1O[CH:1]=[CH:2]1.[ClH:3] (loss of hydrogen chloride): broken C1–H4, C2–Cl3; formed Cl3–H4; activation energy 47.1 ± 0.6 kcal/mol; ΔE = +24.2 ± 0.6 kcal/mol

C[SiH2]/[CH:1]=[N:2]/P.O=NCC(=[CH2:3])[NH2:4] → C[SiH2][CH:1]([NH:2]P)[CH2:3]C(CN=O)=[NH:4] (addition): broken N4–H5; formed C1–C3, N2–H5; activation energy 18.7 ± 0.8 kcal/mol; ΔE = -21.2 ± 0.8 kcal/mol

C[SiH2]/C=N/[PH2:1].N[C:3](CN=O)=[CH2:2] → C[SiH2]/C=N/[PH:1][CH2:2][CH:3](N)CN=O (addition): broken P1–H4; formed P1–C2, H4–C3; activation energy 51.2 ± 2.2 kcal/mol; ΔE = -23.0 ± 0.8 kcal/mol

CC(C)C1=C(ON)C(S)=[CH:1][CH2:2]1 → CC(C)C1=[CH:2][CH2:1]C(S)=C1ON ([1,5] hydrogen shift): broken C2–H3; formed C1–H3; activation energy 34.0 ± 0.8 kcal/mol; ΔE = -1.0 ± 0.8 kcal/mol

CC(C)C1=C(ON)C([SH:1])=[CH:2]C1 → CC(C)C1=C(ON)C(=[S:1])[CH2:2]C1 (rearrangement): broken S1–H3; formed C2–H3; activation energy 53.3 ± 0.8 kcal/mol; ΔE = -8.8 ± 0.8 kcal/mol

CC(C)C1=C(ON)[C:1]([SH:2])=[CH:3]C1 → CC(C)C1=C(ON)[C@@H:1]2[S:2][C@@H:3]2C1 (rearrangement): broken S2–H4; formed C1–H4, S2–C3; activation energy 55.4 ± 2.1 kcal/mol; ΔE = -0.3 ± 0.8 kcal/mol

CC(C)C1=[C:1]([O:2][NH2:3])C(S)=CC1 → CC(C)C1=[C:1]([NH2+:3][O-:2])C(S)=CC1 ([1,2] shift of a group): broken C1–O2; formed C1–N3; activation energy 74.6 ± 2.1 kcal/mol; ΔE = +14.1 ± 0.8 kcal/mol

C[C@H:1]1[O:2][C@@H:3]1[O:4]C#[C:5]Cl → C[CH:1]([CH:3]=[O:2])[C:5](Cl)=C=[O:4] (rearrangement): broken C1–O2, C3–O4; formed C1–C5; activation energy 36.2 ± 0.6 kcal/mol; ΔE = -58.3 ± 0.6 kcal/mol

C[C@H:1]1[O:2][C@@H:3]1[O:4]C#[C:5]Cl → C/[CH:1]=[CH:3]/[O:2][C:5](Cl)=C=[O:4] (rearrangement): broken C1–O2, C3–O4; formed O2–C5; activation energy 48.7 ± 0.6 kcal/mol; ΔE = -33.0 ± 0.6 kcal/mol

C[C@H]1[O:1][C@@H:2]1[O:3][C:4]#CCl → CC([O:1][C:4]#CCl)[CH:2]=[O:3] (rearrangement): broken O1–C2, O3–C4; formed O1–C4; activation energy 60.3 ± 0.6 kcal/mol; ΔE = -16.5 ± 0.6 kcal/mol

ClC#CO[C@@H]1[C@@H:2]([CH3:1])[O:3]1 → ClC#COC([CH:2]=[CH2:1])[OH:3] (rearrangement): broken C1–H4, C2–O3; formed O3–H4; activation energy 61.6 ± 0.6 kcal/mol; ΔE = -11.4 ± 0.6 kcal/mol

C[C@@H:1]1[O:2][C@H:3]1OC#CCl → C[C:1](=[O:2])[CH2:3]OC#CCl (rearrangement): broken C1–H4, O2–C3; formed C3–H4; activation energy 63.5 ± 2.1 kcal/mol; ΔE = -19.9 ± 0.6 kcal/mol

C[C@@H:1]1[O:2][C@H:3]1OC#CCl → C[CH2:1][C:3](OC#CCl)=[O:2] (rearrangement): broken C1–O2, C3–H4; formed C1–H4; activation energy 65.3 ± 2.1 kcal/mol; ΔE = -36.8 ± 0.6 kcal/mol

CC(C)C(C)/[N:1]=C/[NH2:2] → CC(C)C(C)[NH:1]C=[NH:2] ([1,3] hydrogen shift): broken N2–H3; formed N1–H3; activation energy 49.3 ± 0.6 kcal/mol; ΔE = +0.4 ± 0.6 kcal/mol